Isomers, calculated energies in kcal/mol (electronic energies, gas phase; best shapes found)

| isomer | energy |
|---|---|
| CC1=NCCC1=C=CS | 0 |
| CC1=C(C#CS)CCN1 | 5 ± 1 |
| CC(=N)C1(C#CS)CC1 | 23 ± 1 |

---

| isomer | energy |
|---|---|
| C[C@@]12NP[C@]1(C)S2 | 0 |
| CC1(S)[PH]2=NC21C | 0 |
| C=C1NPC1(C)S | 5 ± 1 |
| CC1=[NH+][P-]C1(C)S | 18 ± 1 |
| C=C(N[PH-])C(C)=[SH+] | 35 ± 2 |

---

| isomer | energy |
|---|---|
| C=C(C)[C@@H]1CC[C@H](C(=O)F)C1 | 0 |
| C=C1C[C@@]2([C@H](O)F)CC[C@@H]1C2 | 7 ± 1 |
| C=C1C[C@H]2C[C@@H]1C[C@@H]2[C@H](O)F | 8 ± 1 |
| C=C(C)[C@@H]1CC=C([C@H](O)F)C1 | 20 ± 1 |
| C=C(C)[C@H]1C[C@@H]1C(=C)[C@H](O)F | 43 ± 1 |

---

| isomer | energy |
|---|---|
| CCC(C)C(=O)O | 0 |
| C=C(CC)C(O)O | 29 ± 1 |
| CC/C(=C\O)CO | 34 ± 1 |
| CC[C@@]1(C)O[C@H]1O | 38 ± 1 |
| CC[C@@]1(O)C[C@H]1O | 44 ± 1 |